Computed reactions and their energies (electronic energies, gas phase; products apart)

Start: CC(N)OB(N)C(=O)C#CO

| product | reaction energy (kcal/mol) | kind |
|---|---|---|
| CC(N)OB(N)C(O)=C=C=O | -17.8 ± 0.8 | [1,5] hydrogen shift |
| CC=N.NB(O)C(=O)C#CO | +11.4 ± 0.8 |  |
| CC(N)OB(N)C(=O)C=C=O | -38.5 ± 0.8 |  |

Start: C[C@@H]1O[C@@H]1Cl

| product | reaction energy (kcal/mol) | kind |
|---|---|---|
| CC(Cl)C=O | -19.7 ± 0.4 |  |
| C=CC(O)Cl | -10.4 ± 0.3 |  |
| CC(=O)CCl | -23.5 ± 0.3 |  |
| CCC(=O)Cl | -32.5 ± 0.3 |  |